Loss of water, calculated (gas phase, electronic energies; products apart; closed-shell steps only; ±2 kJ/mol)

barrier, reaction energy in kJ/mol
- N#CC(O)(S)CC1CC1 → N#CC(=S)CC1CC1.O: 172, 42
- CC(=O)C(O)(C#N)CB(O)O → CC(=O)/C(C#N)=C\B(O)O.O: 291, 34
- N#CC(O)CC(F)F → N#C/C=C/C(F)F.O: 297, 54
- CSCC(O)C#N → CS/C=C/C#N.O: 306, 38
- N#CC(O)(CF)CCF → N#C/C(=C/CF)CF.O: 306, 65
- CC(C)CC(C)(O)C#N → C/C(C#N)=C\C(C)C.O: 312, 37
- N#CCCC(O)C#N → N#C/C=C/CC#N.O: 315, 46
- N#CC(O)(CCO)CCF → N#C/C(=C\CO)CCF.O: 320, 62
- N#CC(O)CCCO → N#C/C=C/CCO.O: 321, 42
- CC(O)(C#N)CO → C/C(C#N)=C\O.O: 330, 34